Calculated reactions, lowest barriers found (gas phase, electronic energies; reactants and products apart; closed-shell steps only)

CC/C(Br)=N/C.NCOC(N)=O
- C=N[C@@](Br)(CC)[C@@](N)(O)OCN: energy change +21.8 ± 0.8 kcal/mol   Ea = 59.2 ± 0.9 kcal/mol  (addition)

CC([O-])P(C)C
- [CH2-]P(C)C(C)O: energy change +13.9 ± 0.4 kcal/mol   Ea = 16.2 ± 0.4 kcal/mol  ([1,4] hydrogen shift)
- [CH2-]C(O)P(C)C: energy change +27.8 ± 0.4 kcal/mol   Ea = 41.6 ± 0.4 kcal/mol  ([1,3] hydrogen shift)

CC1=[C-][O+]=PC1
- CC1[C]OP=C1: energy change -17.7 ± 2.0 kcal/mol   Ea = 14.5 ± 2.0 kcal/mol  ([1,2] hydrogen shift)
- CC#CCP=O: energy change -43.9 ± 2.0 kcal/mol   Ea = 21.3 ± 2.0 kcal/mol
- C=POC#CC: energy change -20.1 ± 2.0 kcal/mol   Ea = 22.4 ± 2.0 kcal/mol  (ring opening)

CN1C=NCC1(O)Cl
- CN1C=NCC1=O.Cl: energy change -5.7 ± 0.6 kcal/mol   Ea = 9.7 ± 0.6 kcal/mol  (loss of hydrogen chloride)
- CN/C=N\CC(=O)Cl: energy change +4.0 ± 0.6 kcal/mol   Ea = 41.9 ± 0.6 kcal/mol
- Cn1cncc1Cl.O: energy change +1.3 ± 0.6 kcal/mol   Ea = 62.2 ± 0.6 kcal/mol  (loss of water)